Calculated reactions (electronic energies, gas phase; relative to separate molecules; closed-shell steps only)

{
  "reactant": "O=C1NCC(P)/C1=C\\O",
  "reactions_kcal_mol": [
    {
      "product": "O=CC1=CCNC1=O.P",
      "barrier": 49,
      "error": 1
    },
    {
      "product": "O/C=C1/C(O)=NCC1P",
      "barrier": 51,
      "error": 1,
      "type": "[1,3] hydrogen shift"
    },
    {
      "product": "O=C1NC[C@@H]2P[C@]12CO",
      "barrier": 63,
      "error": 2
    },
    {
      "product": "O=C[C@@H]1C(=O)NC[C@@H]1P",
      "barrier": 65,
      "error": 1,
      "type": "[1,3] hydrogen shift"
    },
    {
      "product": "O=C=NCC(P)/C=C\\O",
      "barrier": 92,
      "error": 1
    },
    {
      "product": "N=CC(P)/C(C=O)=C\\O",
      "barrier": 97,
      "error": 1
    },
    {
      "product": "C=NC(=O)/C(=C/O)CP",
      "barrier": 116,
      "error": 1
    }
  ]
}
{
  "reactant": "N=C(SN)[C@@H]1C[C@H]1Cl",
  "reactions_kcal_mol": [
    {
      "product": "N[S-].[NH+]#C[C@@H]1C[C@H]1Cl",
      "barrier": 68,
      "error": 2,
      "type": "dissociation"
    }
  ]
}
{
  "reactant": "CCCC(C)SN=S",
  "reactions_kcal_mol": [
    {
      "product": "C/C=C/CC.S=NS",
      "barrier": 46,
      "error": 2
    },
    {
      "product": "C/C=C\\CC.S=NS",
      "barrier": 48,
      "error": 2
    },
    {
      "product": "C=CCCC.S=NS",
      "barrier": 48,
      "error": 2
    },
    {
      "product": "C=C(CCC)SNS",
      "barrier": 50,
      "error": 2
    }
  ]
}
{
  "reactant": "CCN/C(Cl)=C(/C)Cl",
  "reactions_kcal_mol": [
    {
      "product": "CCN=C=C(C)Cl.Cl",
      "barrier": 42,
      "error": 1,
      "type": "loss of hydrogen chloride"
    },
    {
      "product": "C=C.CC(Cl)C(=N)Cl",
      "barrier": 54,
      "error": 1,
      "type": "loss of ethylene"
    },
    {
      "product": "CC/N=C(\\Cl)C(C)Cl",
      "barrier": 62,
      "error": 1,
      "type": "[1,3] hydrogen shift"
    },
    {
      "product": "C=C=C(Cl)NCC.Cl",
      "barrier": 70,
      "error": 1,
      "type": "loss of hydrogen chloride"
    },
    {
      "product": "C/C(Cl)=C(/N)Cl.C=C",
      "barrier": 81,
      "error": 1,
      "type": "loss of ethylene"
    }
  ]
}
{
  "reactant": "CCC(S)=C=C1CC=N1",
  "reactions_kcal_mol": [
    {
      "product": "C=CN=C=C=C(S)CC",
      "barrier": 33,
      "error": 1,
      "type": "ring opening"
    },
    {
      "product": "CCC(=S)/C=C1\\CC=N1",
      "barrier": 41,
      "error": 1,
      "type": "[1,3] hydrogen shift"
    },
    {
      "product": "CC/C(S)=C\\C1=NC=C1",
      "barrier": 80,
      "error": 1,
      "type": "[1,5] hydrogen shift"
    }
  ]
}
{
  "reactant": "C#C[C@@](C)(CO)C[C@H](N)OC",
  "reactions_kcal_mol": [
    {
      "product": "C#CC(C)(CO)CC=N.CO",
      "barrier": 57,
      "error": 1,
      "type": "loss of methanol"
    },
    {
      "product": "CO[C@@H](N)C[C@@]1(C)C=COC1",
      "barrier": 81,
      "error": 1
    },
    {
      "product": "C=C1N[C@H](OC)C[C@]1(C)CO",
      "barrier": 83,
      "error": 1
    },
    {
      "product": "C#C[C@H](C)C[C@H](N)OC.C=O",
      "barrier": 92,
      "error": 1,
      "type": "loss of formaldehyde"
    }
  ]
}
{
  "reactant": "CCC1CC/C(=C(/C)F)O1",
  "reactions_kcal_mol": [
    {
      "product": "C/C=C/CCC(=O)C(C)F",
      "barrier": 53,
      "error": 1
    },
    {
      "product": "CC/C=C/CC(=O)C(C)F",
      "barrier": 67,
      "error": 2
    }
  ]
}
{
  "reactant": "CCPC(C)=O.NCC(N)CCl",
  "reactions_kcal_mol": [
    {
      "product": "CC(=O)NCC(N)CCl.CCP",
      "barrier": 41,
      "error": 1
    }
  ]
}